Substituent effects on [R]C=CC with water (addition), calculated (gas phase, no zero-point energy; relative to separate molecules; closed-shell steps only; lowest routes found)

R = bromo: C/C=C/Br.O → CC(O)CBr

barrier, kJ/mol
C/C=C/S(C)=O.O → CC(O)CS(C)=O: 185 ± 2
C/C=C/NC(C)=O.O → CC(=O)NCC(C)O: 223 ± 2
C#C/C=C/C.O → C#CCC(C)O: 228 ± 1
C=CC.O → CC(C)O: 231 ± 1
C/C=C/Br.O → CC(O)CBr: 234 ± 2
C#CC/C=C/C.O → C#CCCC(C)O: 236 ± 1
C/C=C/CC(C)=O.O → CC(=O)CCC(C)O: 240 ± 1